Computed barriers for different R in [R]CSC(=O)CO ([1,3] hydrogen shift) (electronic energies, gas phase; closed-shell steps only; lowest routes found; ±0.6 kcal/mol)

R = oxiranyl: O=C(CO)SCC1CO1 → O/C=C(/O)SCC1CO1

barrier, kcal/mol
CSC(=O)CO → CS/C(O)=C\O: 72
O=C(CO)SCC1CO1 → O/C=C(/O)SCC1CO1: 73
C=CCCSC(=O)CO → C=CCCS/C(O)=C\O: 74
CC(=O)CSC(=O)CO → CC(=O)CS/C(O)=C\O: 74
CC(=O)OCSC(=O)CO → CC(=O)OCS/C(O)=C\O: 75